Computed reactions, easiest found (electronic energies, gas phase; products apart; closed-shell steps only; machine-learned potential)

Reactions of CC(=N)P(O)C(C)(C)F
1. C=C(C)P(O)C(C)=N.F; barrier 56 ± 1 kcal/mol, energy change 15 ± 1 kcal/mol
2. C/C=[NH+]/P([O-])C(C)(C)F; barrier 82 ± 1 kcal/mol, energy change 5 ± 1 kcal/mol
3. C.CC(C)(F)P(O)C#N; barrier 102 ± 1 kcal/mol, energy change 5 ± 1 kcal/mol

* * *

Reactions of C=C=C(C)C(C)(F)CS
1. C=C=C(C)C(=C)CS.F; barrier 59 ± 1 kcal/mol, energy change 14 ± 1 kcal/mol
2. CC1=C(C)C(C)(F)CS1; barrier 60 ± 1 kcal/mol, energy change -36 ± 1 kcal/mol
3. C=C=C(C)/C(C)=C\S.F; barrier 63 ± 1 kcal/mol, energy change 14 ± 1 kcal/mol
4. C=C(F)CS.CC#CC; barrier 64 ± 1 kcal/mol, energy change 25 ± 1 kcal/mol
5. C=C=C(C)CC(C)(F)S; barrier 87 ± 1 kcal/mol, energy change 1 ± 1 kcal/mol

* * *

Reactions of C1=NC23C=[PH]2N3S1
1. P=Cc1ncsn1; barrier 10 ± 1 kcal/mol, energy change -29 ± 1 kcal/mol
2. C1=NC2=[N+]([P-]C2)S1; barrier 29 ± 1 kcal/mol, energy change 1 ± 1 kcal/mol
3. S=C/N=C1/C2PN12; barrier 37 ± 1 kcal/mol, energy change 33 ± 1 kcal/mol

* * *

Reactions of CON/C(=N\C=O)C1=NC1
1. CO/N=C(\N=C/O)C1=NC1; barrier 39 ± 1 kcal/mol, energy change -4 ± 1 kcal/mol
2. C=O.N=C(NC=O)C1=NC1; barrier 50 ± 1 kcal/mol, energy change -27 ± 1 kcal/mol
3. CO.N=C(N=C=O)C1=NC1; barrier 71 ± 2 kcal/mol, energy change -33 ± 1 kcal/mol
4. CONC(=N)C1=NC1.[C-]#[O+]; barrier 74 ± 1 kcal/mol, energy change 3 ± 1 kcal/mol

* * *

Reactions of O=C1C=CCC(OC(F)(F)F)C1
1. O=C1C=CCC=C1.OC(F)(F)F; barrier 58 ± 1 kcal/mol, energy change 10 ± 1 kcal/mol
2. O=C1C=CC=CC1.OC(F)(F)F; barrier 59 ± 1 kcal/mol, energy change 12 ± 1 kcal/mol
3. OC1=CC(OC(F)(F)F)CC=C1; barrier 69 ± 1 kcal/mol, energy change 11 ± 1 kcal/mol
4. OC1=C=CCC(OC(F)(F)F)C1; barrier 74 ± 1 kcal/mol, energy change 51 ± 1 kcal/mol
5. O=C1C[C@]2(OC(F)(F)F)CC[C@H]12; barrier 83 ± 2 kcal/mol, energy change 31 ± 1 kcal/mol
6. OC1=CC=CC(OC(F)(F)F)C1; barrier 85 ± 1 kcal/mol, energy change 11 ± 1 kcal/mol
7. C=CCC(C=C=O)OC(F)(F)F; barrier 87 ± 1 kcal/mol, energy change 30 ± 1 kcal/mol
8. FC(F)F.O=C1C=CCC(=O)C1; barrier 133 ± 1 kcal/mol, energy change 13 ± 1 kcal/mol

* * *

Reactions of O=C1CC=CC1=S
1. C=C/C=C1/SC1=O; barrier 39 ± 1 kcal/mol, energy change 26 ± 1 kcal/mol
2. O=C1C=CC=C1S; barrier 72 ± 1 kcal/mol, energy change 4 ± 1 kcal/mol
3. O=C1CC=C=C1S; barrier 77 ± 1 kcal/mol, energy change 55 ± 2 kcal/mol
4. OC1=CC=CC1=S; barrier 77 ± 1 kcal/mol, energy change 8 ± 1 kcal/mol

* * *

Reactions of O=C1C=CCC(C(F)(F)F)C1
1. OC1=CC(C(F)(F)F)CC=C1; barrier 69 ± 1 kcal/mol, energy change 12 ± 1 kcal/mol
2. OC1=C=CCC(C(F)(F)F)C1; barrier 73 ± 1 kcal/mol, energy change 51 ± 1 kcal/mol
3. C=CC(F)(F)F.C=CC=C=O; barrier 77 ± 1 kcal/mol, energy change 54 ± 1 kcal/mol
4. F.O=C1C=CCC(=C(F)F)C1; barrier 77 ± 1 kcal/mol, energy change 31 ± 1 kcal/mol
5. C=CCC(C=C=O)C(F)(F)F; barrier 86 ± 1 kcal/mol, energy change 30 ± 1 kcal/mol
6. OC1=CC=CC(C(F)(F)F)C1; barrier 87 ± 1 kcal/mol, energy change 11 ± 1 kcal/mol
7. CC(/C=C\C=C=O)C(F)(F)F; barrier 106 ± 1 kcal/mol, energy change 25 ± 1 kcal/mol

* * *

Reactions of C=C(OO)C(C)(O)F
1. C=C(OO)C(C)=O.F; barrier 27 ± 1 kcal/mol, energy change 7 ± 1 kcal/mol
2. C#CC(C)(O)F.OO; barrier 80 ± 1 kcal/mol, energy change 36 ± 1 kcal/mol